Calculated reactions, lowest barriers found (gas phase, electronic energies; products apart; closed-shell steps only)

reaction, barrier, reaction energy (kcal/mol)
CC(C)C1(N)CCNC1>>CC(C)C1(N)[CH-]C[NH2+]C1,74.2 ± 0.7,68.0 ± 0.6
CC(C)C1(N)CCNC1>>CC(C)C1=CNCC1.N,75.0 ± 0.6,11.5 ± 0.6
CC(C)C1(N)CCNC1>>CNCCC(N)=C(C)C,77.5 ± 2.1,13.2 ± 0.6
CC(C)C1(N)CCNC1>>CNCCC(=N)C(C)C,96.0 ± 0.6,10.9 ± 0.6
CC(C)C1(N)CCNC1>>C=NCCC(N)C(C)C,104.2 ± 0.7,13.7 ± 0.6
C[C@@H]1NO[C@@H]1N=C=O>>CC=N.O=C=NC=O,38.4 ± 2.1,-36.7 ± 0.6
C[C@@H]1NO[C@@H]1N=C=O>>C=CNO/C=N\C=O,61.1 ± 0.6,11.0 ± 0.6
C[C@@H]1NO[C@@H]1N=C=O>>C[C@H]1[C@H]2N=C(O)N1O2,68.9 ± 0.6,25.9 ± 0.6
C[C@@H]1NO[C@@H]1N=C=O>>C/C=N/O/C=N\C=O,70.2 ± 2.1,-2.2 ± 0.6
CONC(=O)NCC#N>>CO/N=C(/O)NCC#N,47.4 ± 0.6,10.6 ± 0.6
CONC(=O)NCC#N>>CO/N=C(\[O-])[NH2+]CC#N,51.7 ± 0.6,33.9 ± 0.6
CONC(=O)NCC#N>>C=O.N#CCNC(=N)O,55.6 ± 0.6,-9.3 ± 0.6
CN(C)NC(=O)Nc1ccc(F)cc1>>CN(C)/N=C(\[O-])[NH2+]c1ccc(F)cc1,48.5 ± 1.0,32.3 ± 1.0
CN(C)NC(=O)Nc1ccc(F)cc1>>C=NC.N=C(O)Nc1ccc(F)cc1,63.8 ± 1.0,6.9 ± 1.0
CN(C)NC(=O)Nc1ccc(F)cc1>>CN(C)NC(=O)/N=C1\C=CC(F)=CC1,80.9 ± 1.0,27.8 ± 1.0